Calculated relative energies of isomers, kcal/mol (gas phase, electronic energies; best shapes found)

C[C@@H]1CCOC[C@@]1(C)F  0.0
CC1(C)COCCC1F  1.4 ± 0.6
CC[C@@H](C)[C@](C)(F)C=O  4.3 ± 0.6
C=C[C@@H](C)[C@](C)(F)CO  13.8 ± 0.6

C[C@@H]1OC[C@H](C)[C@H](N)O1  0.0
CCCOC(C)OC=N  11.8 ± 0.6
C=C(C)[C@H](N)O[C@H](C)O  12.8 ± 0.6
C[C@H](C=N)CO[C@@H](C)O  14.4 ± 0.6
C=COC[C@H](C)[C@H](N)O  19.4 ± 0.6
C=CO[C@@H](N)[C@@H](C)CO  19.7 ± 0.6

C=CC(=C)OC(=O)N(C)OC  0.0
C=C=CCOC(=O)N(C)OC  13.3 ± 0.8
C#C[C@@H]1CO[C@@H](N(C)OC)O1  36.7 ± 0.8

C=C1CN=C(/C(Cl)=C\O)O1  0.0
C=c1cn/c(=C(\Cl)CO)o1  11.1 ± 0.7
C[C@@]12C=N[C@]1(/C(Cl)=C\O)O2  58.7 ± 0.7

C=C/C(CC)=C(\C)Cl  0.0
C=C(Cl)/C(=C\C)CC  3.1 ± 0.6
C=C(Cl)C1(CC)CC1  9.0 ± 0.6

C/C(S)=C1/CC(F)CO1  0.0
CC(=S)[C@@H]1C[C@H](F)CO1  2.3 ± 0.6
C=C(S)[C@@H]1C[C@H](F)CO1  7.4 ± 0.6
C=C(F)CC(O)C(C)=S  8.0 ± 0.6
CC(=S)/C=C/C(F)CO  8.8 ± 0.6
CC(=S)/C=C\C(F)CO  11.2 ± 0.6

CC/C(=C/C#N)CBr  0.0
C/C=C(\CBr)CC#N  1.6 ± 0.6
CC/C(=C\Br)CC#N  3.8 ± 0.6
C=C(CC)C(Br)C#N  7.4 ± 0.6
CC/C(C=C=N)=C/Br  25.3 ± 0.6
CC/C(C=C=N)=C\Br  25.7 ± 0.6
CCC(=C=C=N)CBr  38.8 ± 0.6
CCC1(Br)C=C=NC1  72.8 ± 2.1

NC1=C2N=CC(Cl)N2CCC1  0.0
C=CN1C(C(=C)N)=NCC1Cl  16.0 ± 0.8
C=CN1C(C(=C)[NH-])=[NH+]CC1Cl  51.7 ± 0.8

C=C(Cl)N=[PH](Cl)CC  0.0
CCP/N=C(\Cl)CCl  7.2 ± 0.6
CCPC/C(Cl)=N/Cl  31.1 ± 0.6
C=C(Cl)N(Cl)PCC  43.0 ± 0.6

CC1C(=O)CC=C1N  0.0
C=C/C(N)=C(/C)C=O  15.2 ± 0.6
CC1=COCC=C1N  18.4 ± 0.6
C=C(C=O)/C(N)=C/C  20.9 ± 0.6
C=C1OC=C(C)C1N  23.3 ± 0.6
C=C=C(N)/C(C)=C\O  43.0 ± 0.6